Isomers, calculated energies in kcal/mol (gas phase, no zero-point energy; best shapes found)

isomer,energy
CO/C([O-])=C/c1ccc(F)cc1,0.0
CO/C=C(\[O-])c1ccc(F)cc1,26.1 ± 0.8
[CH2-][OH+]/C([O-])=C/c1ccc(F)cc1,70.6 ± 0.8

isomer,energy
O=c1sonc1SCl,0.0
O=C1SON2SC12Cl,25.4 ± 0.6
O=c1son(Cl)c1=S,35.8 ± 0.6
O=[S+]C(=O)/C([S-])=N/Cl,37.2 ± 2.1

isomer,energy
C=C(N=O)/N=N/S,0.0
O=NC1=NN(S)C1,11.3 ± 0.5
O=NC1=[NH+]N([S-])C1,24.4 ± 2.1

isomer,energy
O=C1CC(CS)=CN1,0.0
O=C1C/C(=C/S)CN1,1.5 ± 0.6
O=C1CC(CS)C=N1,7.8 ± 0.6
OC1=NC=C(CS)C1,11.3 ± 0.6
O=C1C[C@H]2CS[C@@H]2N1,23.0 ± 0.6
N=C/C(=C\C=O)CS,31.9 ± 0.6
[O-]C1=CC(CS)=C[NH2+]1,35.3 ± 0.6
[O-]C1=CC(CS)C=[NH+]1,35.8 ± 0.6

isomer,energy
C#C[C@@]1([C@@H](O)Br)N=CCS1,0.0
C#C[C@]1(SC)N=CO[C@H]1Br,6.8 ± 0.7
[C-]#[N+][C@](C#C)(SC)[C@@H](O)Br,28.2 ± 0.7

isomer,energy
C[C@H]1ON[C@@H](C)O1,0.0
C=CONC(C)O,13.5 ± 0.5
C=COC(C)NO,16.8 ± 0.5

isomer,energy
C=C=CC(=O)CCC,0.0
CC#CC(=O)CCC,1.2 ± 0.3
C=C=C=C(O)CCC,19.4 ± 0.3
CC#C[C@]1(O)C[C@H]1C,21.7 ± 0.3

isomer,energy
C1=CN=CCSC1,0.0
C=C/N=C/C=C\S,5.3 ± 0.5
C=C/N=C/C1CS1,7.6 ± 0.5
C=CN1C=CCS1,10.7 ± 0.5
C=C/N=C/CC=S,11.9 ± 0.5
C[C@H]1[C@H]2C=CSN12,13.8 ± 0.5

isomer,energy
O=C=C1O[SiH](S)CCC1=O,0.0
O=C=C1O[SiH2]C(S)CC1=O,30.7 ± 0.7
O=C1S[SiH2]C2CC(O)=C1O2,45.1 ± 0.7
O=C=C1OC([SiH2]S)CC1=O,47.2 ± 0.7
O=C=C1O[C@H]2C[C@]1(O)S[SiH2]2,57.5 ± 0.7
O=C1C2=C(O)C[C@H](O2)[Si@H]1S,63.0 ± 0.7
O=C1C2=C(O)C[C@H](O2)[Si@@H]1S,65.8 ± 0.7
O=C1C[C@H]2O[C@H]1C(=O)S[SiH2]2,72.0 ± 0.8
O=C1OC2=C1OC([SiH2]S)C2,82.9 ± 0.7

isomer,energy
C=C1[C@@H]2CC[C@@]1(N)CC2,0.0
C=CC1CCC(=N)CC1,2.1 ± 0.6
C=C1C(=N)CCC1CC,2.5 ± 0.6
C=CC1(N)CC=CCC1,7.8 ± 0.6